Computed reactions, easiest found (gas phase, no zero-point energy; products apart; from a machine-learned potential)

Reactant: CNC(C)=C=C(C)O
Product: C[NH2+]C(C)=C=C(C)[O-]
Barrier: 35.0 ± 0.6 kcal/mol
Reaction energy: 29.9 ± 0.6 kcal/mol

Reactant: CNC(C)=C=C(C)O
Product: CN/C(C)=C/C(C)=O
Barrier: 38.7 ± 0.6 kcal/mol
Reaction energy: -30.2 ± 0.6 kcal/mol

Reactant: CNC(C)=C=C(C)O
Product: CC#C/C(C)=N/C.O
Barrier: 45.2 ± 0.6 kcal/mol
Reaction energy: 13.2 ± 0.6 kcal/mol

Reactant: CNC(C)=C=C(C)O
Product: C=N.CC#CC(C)O
Barrier: 55.5 ± 0.6 kcal/mol
Reaction energy: 25.5 ± 0.6 kcal/mol

Reactant: CNC(C)=C=C(C)O
Product: C=C=C=C(C)NC.O
Barrier: 70.8 ± 0.6 kcal/mol
Reaction energy: 22.1 ± 0.6 kcal/mol

Reactant: C[C@@]12C=C(OC(=O)Cl)[C@@H]1N2
Product: Cc1cc(OC(=O)Cl)c[nH]1
Barrier: 36.5 ± 2.2 kcal/mol
Reaction energy: -65.4 ± 0.7 kcal/mol

Reactant: C[C@@]12C=C(OC(=O)Cl)[C@@H]1N2
Product: CC1=CC(OC(=O)Cl)C1=N
Barrier: 54.1 ± 0.7 kcal/mol
Reaction energy: -35.7 ± 0.7 kcal/mol

Reactant: C[C@@]12C=C(OC(=O)Cl)[C@@H]1N2
Product: CC1=NCC(OC(=O)Cl)=C1
Barrier: 59.0 ± 0.7 kcal/mol
Reaction energy: -56.0 ± 0.7 kcal/mol

Reactant: C[C@@]12C=C(OC(=O)Cl)[C@@H]1N2
Product: C=C(OC(=O)Cl)C1N=C1C
Barrier: 61.0 ± 0.8 kcal/mol
Reaction energy: -18.9 ± 0.7 kcal/mol

Reactant: C[C@@]12C=C(OC(=O)Cl)[C@@H]1N2
Product: CC1C(=N)C=C1OC(=O)Cl
Barrier: 65.4 ± 2.1 kcal/mol
Reaction energy: -32.8 ± 0.7 kcal/mol

Reactant: C=C(C)C#COC(=S)COC
Product: C=C(C)C(=C=O)C(=S)COC
Barrier: 42.4 ± 0.8 kcal/mol
Reaction energy: -41.3 ± 0.8 kcal/mol

Reactant: C=C(C)C#COC(=S)COC
Product: C=C(C)C=C=O.COC=C=S
Barrier: 46.1 ± 0.8 kcal/mol
Reaction energy: -2.2 ± 0.8 kcal/mol

Reactant: C=C(C)C#COC(=S)COC
Product: C=C(C)/C=C1/OC(=S)C1OC
Barrier: 51.2 ± 0.8 kcal/mol
Reaction energy: -29.6 ± 0.8 kcal/mol

Reactant: C=C=C(C=O)C(C)Cl
Product: C#C/C(=C\O)C(C)Cl
Barrier: 44.2 ± 0.6 kcal/mol
Reaction energy: 5.7 ± 0.6 kcal/mol

Reactant: C=C=C(C=O)C(C)Cl
Product: CC#CC(C)Cl.[C-]#[O+]
Barrier: 47.7 ± 0.6 kcal/mol
Reaction energy: 2.4 ± 0.6 kcal/mol

Reactant: C=C=C(C=O)C(C)Cl
Product: C#C/C(C=O)=C/C.Cl
Barrier: 49.8 ± 0.6 kcal/mol
Reaction energy: 20.4 ± 0.6 kcal/mol

Reactant: C=C=C(C=O)C(C)Cl
Product: C#C/C(C=O)=C\C.Cl
Barrier: 51.6 ± 0.6 kcal/mol
Reaction energy: 17.1 ± 0.6 kcal/mol

Reactant: C=C=C(C=O)C(C)Cl
Product: C=C=C(C=C)C=O.Cl
Barrier: 54.0 ± 0.6 kcal/mol
Reaction energy: 17.8 ± 0.6 kcal/mol

Reactant: C=C=C(C=O)C(C)Cl
Product: C=CCl.CC#CC=O
Barrier: 65.1 ± 0.6 kcal/mol
Reaction energy: 30.4 ± 0.6 kcal/mol

Reactant: CO[C@@]1(C=O)C[C@H]1NS
Product: COC(/C=C/NS)=C/O
Barrier: 47.0 ± 0.6 kcal/mol
Reaction energy: -2.1 ± 0.6 kcal/mol

Reactant: CO[C@@]1(C=O)C[C@H]1NS
Product: CO/C(=C/O)C/C=N/S
Barrier: 47.2 ± 2.1 kcal/mol
Reaction energy: -5.6 ± 0.6 kcal/mol

Reactant: CO[C@@]1(C=O)C[C@H]1NS
Product: CO/C(=C\O)C/C=N\S
Barrier: 53.9 ± 0.6 kcal/mol
Reaction energy: -6.6 ± 0.6 kcal/mol

Reactant: CO[C@@]1(C=O)C[C@H]1NS
Product: COC(C=N)(C=O)CS
Barrier: 62.1 ± 2.1 kcal/mol
Reaction energy: -16.7 ± 0.6 kcal/mol

Reactant: O=NC(=O)C(=C\O)/N=C(\O)F
Product: O=CC(/N=C(\O)F)=C(\O)N=O
Barrier: 5.0 ± 2.1 kcal/mol
Reaction energy: -8.1 ± 2.1 kcal/mol

Reactant: O=NC(=O)C(=C\O)/N=C(\O)F
Product: O=NC(=O)/C(CO)=N/C(=O)F
Barrier: 38.1 ± 2.1 kcal/mol
Reaction energy: -0.5 ± 2.1 kcal/mol

Reactant: O=NC(=O)C(=C\O)/N=C(\O)F
Product: F.O=C=N/C(=C/O)C(=O)N=O
Barrier: 48.7 ± 2.1 kcal/mol
Reaction energy: -4.4 ± 2.1 kcal/mol